Computed reactions, easiest found (electronic energies, gas phase; products apart; ±0.018 eV)

reaction, barrier, reaction energy (eV)
C#CC(N)(O)O >> C#CC(N)=O.O  1.62  -0.22
C#CC(N)(O)O >> C#CC(=O)O.N  1.62  -0.09
C#CC(N)(O)O >> C#C.NC(=O)O  2.04  -0.51
C#CC(N)(O)O >> C#CC(=N)O.O  2.32  0.26
C#CC(N)(O)O >> NC(O)=C=CO  2.63  0.01